Isomers, calculated energies in kcal/mol (electronic energies, gas phase; best shapes found; from a machine-learned potential, ±0.6 kcal/mol)

| isomer | energy |
|---|---|
| C[C@]12CC(N)=N[C@H](CO1)N2 | 0 |
| C=C(N)/N=C(/N)CC(C)=O | 6 |
| C=C1CC(N)=NC(N)CO1 | 21 |
| C=C1CC(=N)NC(N)CO1 | 23 |
| C=C=C/C(N)=N\C(N)CO | 41 |
| C=C1CC(N)=NC([NH3+])[CH-]O1 | 89 |

| isomer | energy |
|---|---|
| C=C1OC(=O)C(C)S1 | 0 |
| C=C1CC(S)C(=O)O1 | 1 |
| C#COC(=O)C(C)S | 46 |
| CC1SC[C]OC1=O | 57 |
| C#CO[C@]1(O)S[C@H]1C | 66 |
| C#CO/C(O)=C(\C)S | 66 |